Calculated reactions and barriers (gas phase, no zero-point energy; products apart; closed-shell steps only; ±0.5 kcal/mol)

reactant: CC1=C[C:1]2(CC2)[NH:2]1
product: CC(C=[C:1]1CC1)=[NH:2]
bonds: broken C1–N2
barrier: 35.0 kcal/mol
reaction energy: -12.5 kcal/mol

reactant: CC1=C[C:1]2(C[CH2:2]2)[NH:3]1
product: CC1=C[C:1](C[CH3:2])=[N:3]1
bonds: broken C1–C2, N3–H4; formed C2–H4
barrier: 60.4 kcal/mol
reaction energy: 9.4 kcal/mol

reactant: C1=C([CH3:1])N[C:2]12C[CH2:3]2
product: C1=[C:2](C[CH3:3])NC1=[CH2:1]
bonds: broken C1–H4, C2–C3; formed C3–H4
barrier: 77.5 kcal/mol
reaction energy: -10.2 kcal/mol

reactant: C1=C([CH3:1])[NH:2]C12CC2
product: [CH-]1C(=[CH2:1])[NH2+:2]C12CC2
bonds: broken C1–H3; formed N2–H3
barrier: 77.8 kcal/mol
reaction energy: 48.1 kcal/mol

reactant: CC1=C[C:1]2(C[CH2:2]2)[NH:3]1
product: C/C(=C/[C:1]1=[CH:2]C1)[NH2:3]
bonds: broken C1–N3, C2–H4; formed N3–H4
barrier: 78.0 kcal/mol
reaction energy: -0.3 kcal/mol

reactant: NC(C1CC[CH2:1][CH+:2]1)=[O:3]
product: [NH2+]=C1[C@H]2CC[C@H:1]([CH2:2]2)[O:3]1
bonds: broken C1–H4; formed C1–O3, C2–H4
barrier: 3.5 kcal/mol
reaction energy: -42.5 kcal/mol

reactant: O=C(C1CCC[CH+:1]1)[NH2:2]
product: O=C1[C@H]2CCC[C@H:1]2[NH2+:2]1
bonds: formed C1–N2
barrier: 5.7 kcal/mol
reaction energy: -19.2 kcal/mol

reactant: NC([CH:2]1CCC[CH+:1]1)=[O:3]
product: [NH2+]=C1[C:2]2(CCC[CH2:1]2)[O:3]1
bonds: broken C2–H4; formed C1–H4, C2–O3
barrier: 7.3 kcal/mol
reaction energy: -6.1 kcal/mol

reactant: CC1CN=[CH:1][S:2]C1
product: CC(C[N+]#[C-:1])C[SH:2]
bonds: broken C1–S2, C1–H3; formed S2–H3
barrier: 60.4 kcal/mol
reaction energy: 20.8 kcal/mol

reactant: CC1CN=[CH:1][S:2][CH2:3]1
product: CC(CN=[CH2:1])[CH:3]=[S:2]
bonds: broken C1–S2, C3–H4; formed C1–H4
barrier: 78.4 kcal/mol
reaction energy: 25.2 kcal/mol

reactant: C[CH:1]1C[N:2]=C[S:3][CH2:4]1
product: C[C:1](C[NH:2]C=[S:3])=[CH2:4]
bonds: broken C1–H5, S3–C4; formed N2–H5
barrier: 81.2 kcal/mol
reaction energy: 8.8 kcal/mol

reactant: C1=[N:3]C[CH:2]([CH3:1])[CH2:5][S:4]1
product: C([N:3]1C[CH:2]1[CH2:5][CH3:1])=[S:4]
bonds: broken C1–C2, S4–C5; formed C1–C5, C2–N3
barrier: 84.6 kcal/mol
reaction energy: 28.4 kcal/mol

reactant: N#C[CH:2](C#[CH:1])[CH2:3][CH3:4]
product: N#C[CH:2]=C=[CH2:1].[CH2:3]=[CH2:4]
bonds: broken C2–C3, C4–H5; formed C1–H5
barrier: 57.3 kcal/mol
reaction energy: 23.8 kcal/mol

reactant: C#C[CH:1](C#[N:2])[CH2:3][CH3:4]
product: C#C[CH:1]=C=[NH:2].[CH2:3]=[CH2:4]
bonds: broken C1–C3, C4–H5; formed N2–H5
barrier: 67.6 kcal/mol
reaction energy: 48.6 kcal/mol

reactant: C#CC(C#[N:1])C[CH3:2]
product: C#CC1[C][NH:1][CH2:2]C1
bonds: broken C2–H3; formed N1–C2, N1–H3
barrier: 90.0 kcal/mol
reaction energy: 37.3 kcal/mol